Calculated reactions and barriers (electronic energies, gas phase; machine-learned potential)

reactant: C=C(C)[C:2](=C=[CH2:1])[O:3]C(C#N)=[CH2:4]
product: C=C(C)[C:2]#C[CH2:1][CH2:4]C(C#N)=[O:3]
bonds: broken C2–O3; formed C1–C4
barrier: 123 ± 3 kJ/mol
reaction energy: -72 ± 3 kJ/mol

reactant: C=[C:1]=C(OC(C#N)=[CH2:2])C(C)=[CH2:3]
product: C=[c:1]1c(=C(C)[CH3:3])oc(C#N)[cH:2]1
bonds: broken C2–H4; formed C1–C2, C3–H4
barrier: 328 ± 9 kJ/mol
reaction energy: -169 ± 3 kJ/mol